Computed reactant, transition state and product (electronic energies, gas phase; ±0.8 kcal/mol)

CP(C)CC(CO)CC(=O)O → CP(C)CC1COC(O)(O)C1

Reactant (Å):
C -0.9 -0.0 -0.5
C 0.6 0.2 -0.5
C 1.0 0.9 -1.8
O 2.3 1.4 -1.8
P -1.6 -0.6 1.1
C -1.6 1.0 2.0
C -3.4 -0.7 0.7
C 1.3 -1.1 -0.3
C 2.8 -0.9 -0.1
O 3.6 -1.0 -0.9
O 3.1 -0.7 1.2
H -1.2 -0.8 -1.2
H -1.5 0.9 -0.8
H 0.8 0.9 0.3
H 0.8 0.2 -2.6
H 0.3 1.8 -1.9
H 2.9 0.7 -1.9
H -2.1 0.9 3.0
H -0.6 1.3 2.3
H -2.1 1.8 1.4
H -3.6 -1.5 -0.0
H -3.7 0.3 0.2
H -4.0 -0.8 1.6
H 1.2 -1.7 -1.2
H 0.9 -1.6 0.6
H 4.0 -0.6 1.3

Transition state (Å), 43.1 kcal/mol above it:
C -0.9 0.0 -0.4
C 0.5 0.4 -0.3
C 1.1 1.0 -1.5
O 2.5 0.9 -1.3
P -1.8 -0.7 1.1
C -2.0 0.9 2.0
C -3.4 -0.9 0.4
C 1.4 -0.9 -0.0
C 2.8 -0.5 -0.3
O 3.5 -1.0 -1.3
O 3.5 -0.2 0.8
H -1.1 -0.7 -1.2
H -1.5 1.0 -0.7
H 0.7 1.0 0.6
H 0.9 0.4 -2.4
H 0.8 2.0 -1.6
H 3.1 -0.0 -1.8
H -2.7 0.6 2.9
H -1.1 1.2 2.4
H -2.5 1.6 1.4
H -3.4 -1.7 -0.4
H -3.8 0.0 -0.1
H -4.1 -1.2 1.2
H 1.1 -1.7 -0.7
H 1.3 -1.3 1.0
H 4.5 -0.2 0.5

Product (Å), at +6.8 kcal/mol:
C -1.0 0.0 -0.5
C 0.5 0.3 -0.3
C 1.1 1.1 -1.4
O 2.5 0.7 -1.5
P -1.8 -0.8 1.0
C -2.0 0.7 2.1
C -3.5 -0.9 0.4
C 1.4 -0.9 -0.1
C 2.8 -0.3 -0.5
O 3.7 -1.1 -1.0
O 3.3 0.3 0.7
H -1.1 -0.6 -1.3
H -1.5 1.0 -0.7
H 0.6 1.0 0.6
H 0.6 0.8 -2.4
H 1.0 2.2 -1.3
H 3.6 -1.2 -1.9
H -2.6 0.4 3.0
H -1.0 1.0 2.5
H -2.4 1.5 1.6
H -3.5 -1.6 -0.4
H -3.8 0.1 -0.0
H -4.2 -1.2 1.2
H 1.2 -1.6 -0.9
H 1.4 -1.3 0.8
H 4.1 0.7 0.4

Changing bonds at start, saddle and product (Å; atoms numbered as listed): O4–H17 0.96, 1.23, 2.22; O4–C9 2.97, 1.79, 1.42; O10–H17 2.07, 1.22, 0.96